Calculated reactions (electronic energies, gas phase; from a machine-learned potential, ±0.7 kcal/mol)

reactant: CO[C@@:1]1([NH2:2])C[SiH2][C@H:3]1C
product: CO[C:1](C[SiH2][CH2:3]C)=[NH:2]
bonds: broken C1–C3, N2–H4; formed C3–H4
barrier: 52 kcal/mol

reactant: N#CC(=O)[C:1]#CC1=C([OH:2])C1
product: N#CC(=O)[CH:1]=C=C1CC1=[O:2]
bonds: broken O2–H3; formed C1–H3
barrier: 34 kcal/mol

reactant: N#CC(=O)C#CC1=[C:1]([OH:2])[CH2:3]1
product: N#CC(=O)C#CC(=[C:1]=[O:2])[CH3:3]
bonds: broken C1–C3, O2–H4; formed C3–H4
barrier: 60 kcal/mol

reactant: N#CC(=O)[C:1]#CC1=C(O)[CH2:2]1
product: N#CC(=O)[CH:1]=C=C1C(O)=[CH:2]1
bonds: broken C2–H3; formed C1–H3
barrier: 76 kcal/mol